Easiest reactions found, calculated (gas phase, electronic energies; products apart; closed-shell steps only; machine-learned potential)

**C#CCC(CO)CCC(=O)O**
  C=C1CC(CCC(=O)O)CO1   energy change -104 ± 2 kJ/mol, activation energy 259 ± 2 kJ/mol
  OCC1C=C=CC(O)(O)CC1   energy change 91 ± 2 kJ/mol, activation energy 269 ± 2 kJ/mol
  C=C=C.O=C(O)CC/C=C\O   energy change 79 ± 2 kJ/mol, activation energy 270 ± 2 kJ/mol
  C=C1CC(CO)CC=C(O)O1   energy change 28 ± 2 kJ/mol, activation energy 332 ± 2 kJ/mol
  O=C(O)CCC1CC=COC1   energy change -108 ± 2 kJ/mol, activation energy 347 ± 2 kJ/mol
  O=C1C=C(O)CC(CO)CC1   energy change -64 ± 2 kJ/mol, activation energy 388 ± 2 kJ/mol
  C#CCC(CC)COC(=O)O   energy change -5 ± 2 kJ/mol, activation energy 394 ± 2 kJ/mol

---

**OCCC(CO)Cc1ccc(F)cc1**
  OCC[C@H]1CO[C@H]2C=C(F)C=C[C@@H]2C1   energy change 102 ± 4 kJ/mol, activation energy 349 ± 4 kJ/mol
  C=O.CC(CO)Cc1ccc(F)cc1   energy change 82 ± 4 kJ/mol, activation energy 406 ± 4 kJ/mol
  OC[C@H]1CC2=CCC(F)=C[C@H]2[C@@H]1CO   energy change 67 ± 4 kJ/mol, activation energy 423 ± 4 kJ/mol

---

**CSC(CO)Cc1ccc(Cl)cc1**
  C=C(Cc1ccc(Cl)cc1)SC.O   energy change 54 ± 4 kJ/mol, activation energy 302 ± 4 kJ/mol
  CS[C@H]1CO[C@]2(C=CC(Cl)=CC2)C1   energy change 109 ± 4 kJ/mol, activation energy 309 ± 4 kJ/mol
  CS[C@H]1CO[C@H]2C=C(Cl)C=C[C@@H]2C1   energy change 105 ± 4 kJ/mol, activation energy 359 ± 4 kJ/mol
  C=O.CSCCc1ccc(Cl)cc1   energy change 93 ± 4 kJ/mol, activation energy 400 ± 4 kJ/mol
  CS[C@H]1CC2=CCC(Cl)=C[C@H]2[C@@H]1O   energy change 67 ± 4 kJ/mol, activation energy 403 ± 9 kJ/mol
  CS[C@H]1C[C@@H]2C=CC(Cl)=C[C@H]2[C@@H]1O   energy change 89 ± 4 kJ/mol, activation energy 523 ± 4 kJ/mol